Calculated relative energies of isomers, kcal/mol (gas phase, electronic energies; best shapes found; from a machine-learned potential)

C=CC(=O)CC1=CCC1 < C=C/C(O)=C1/CCC1=C < C=CC1(O)CC(=C)C1=C < C=CC1(O)CC2=C1CC2 < C[C@@H]1[C@]2(O)CC3=CC[C@@]312 < C[C@@H]1[C@]2(O)C=C3CC[C@@]312
0.0, 3.0 ± 0.4, 9.9 ± 0.4, 48.8 ± 0.4, 56.4 ± 0.4, 69.4 ± 0.4

O=C[C@H]1CN(S)C(=O)[C@H]1O < O=C1OC/C(=C\O)CN1S < O=C1C(O)C(CO)=CN1S < O=C1[C@@H](O)[C@]2(CO2)CN1S < O[C@]12O[C@H]1[C@]1(CO1)CN2S
0.0, 8.0 ± 0.7, 8.7 ± 0.7, 21.2 ± 0.7, 52.3 ± 0.7

O=CC1(F)CC(=O)S1 < CC(=O)C1(F)SC1=O < CC(=O)SC(F)=C=O < C=C(O)SC(F)=C=O
0.0, 13.0 ± 0.6, 19.1 ± 0.6, 37.1 ± 0.6

C=CC(COC)NC < C[C@H]([C@H]1CO1)N(C)C < COC[C@@H]1[C@@H](C)N1C
0.0, 6.0 ± 0.6, 9.6 ± 0.6

CC1=C(N)C=CNC1 < CC1=CNCC=C1N < C=C1CNCC=C1N < CC12CN1CC=C2N < CC1=C(N)CC=[NH+][CH-]1 < CC1=C([NH-])CC=[NH+]C1
0.0, 0.7 ± 0.6, 5.2 ± 0.6, 17.2 ± 0.6, 22.4 ± 0.6, 50.0 ± 2.1

S=CN1NCN2CC21 < C=NN(C=S)C1CN1 < C=NN(C=S)/C=[NH+]/[CH2-] < C=NN1[C@@H](S)N2C[C@@H]21
0.0, 6.9 ± 0.6, 26.7 ± 0.6, 28.7 ± 0.6